Lowest calculated barriers found (gas phase, no zero-point energy; relative to separate molecules; from a machine-learned potential)

COCBS.SC1(S)CC1
- CCC(S)(S)B(S)COC: barrier 48.2 ± 0.7 kcal/mol, reaction energy -38.8 ± 0.7 kcal/mol
- COCBSCCC(S)S: barrier 70.1 ± 2.1 kcal/mol, reaction energy -24.9 ± 0.7 kcal/mol